Computed reactions, easiest found (electronic energies, gas phase; products apart; closed-shell steps only)

Reactions of COC(CF)(OC)C(C)C

| product | barrier (kJ/mol) | reaction energy (kJ/mol) | kind |
|---|---|---|---|
| CO.COC(CF)=C(C)C | 295 ± 3 | 91 ± 3 | loss of methanol |
| C.C=CC.COC(=O)CF | 391 ± 3 | 41 ± 3 |  |

---

Reactions of COC(COC(C)=O)(OC)OC

| product | barrier (kJ/mol) | reaction energy (kJ/mol) | kind |
|---|---|---|---|
| COC.COC(=O)COC(C)=O | 297 ± 2 | -20 ± 2 |  |
| C=C=O.COC(CO)(OC)OC | 340 ± 2 | 158 ± 2 | loss of ketene |
| COCC(OC)(OC)OC.[C-]#[O+] | 456 ± 2 | 123 ± 2 | loss of carbon monoxide |

---

Reactions of COC(S)(Cc1ccc(F)cc1)OC

| product | barrier (kJ/mol) | reaction energy (kJ/mol) | kind |
|---|---|---|---|
| CO.COC(=S)Cc1ccc(F)cc1 | 153 ± 4 | 22 ± 4 | loss of methanol |
| COC(=S)OC.Cc1ccc(F)cc1 | 323 ± 9 | 17 ± 4 |  |